Computed activation energies (electronic energies, gas phase; relative to separate molecules; closed-shell steps only; ±3 kJ/mol)

reaction, barrier (kJ/mol)
CN(C)C.CSCF>>CCSCF.CNC  392
Cl.FCc1ccc(F)cc1>>FC[C@@H]1C=C[C@@](F)(Cl)C=C1  188
Cl.FCc1ccc(F)cc1>>FCC1=CC=C(F)CC1Cl  197
Cl.FCc1ccc(F)cc1>>FCC1=CCC(F)(Cl)C=C1  204
Cl.FCc1ccc(F)cc1>>FCC1(Cl)C=CC(F)=CC1  206
Cl.FCc1ccc(F)cc1>>FC[C@@]1(Cl)C=C[C@@H](F)C=C1  207
Cl.FCc1ccc(F)cc1>>FCC1=CC=C(F)C(Cl)C1  214
Cl.FCc1ccc(F)cc1>>FCC1=C[C@H](Cl)[C@@H](F)C=C1  244